Ring closure (ring of 6), calculated (gas phase, no zero-point energy; closed-shell steps only; from a machine-learned potential)

barrier, reaction energy in kcal/mol
C=C=C=C(O)/N=C/C → CC1CC#CC(O)=N1: 28.5 ± 0.6, +6.8 ± 0.6
C=C1C/C1=C/C(C)=O → CC1=CC2=C(CO1)C2: 37.7 ± 0.3, +19.8 ± 0.3
C=C/C=C\C#CCC(O)(O)S → OC(O)(S)CC1=C=CC=CC1: 41.1 ± 0.8, +12.0 ± 0.8
C=C(O)C#CC#CC → CC1=C=C=C=C(O)C1: 71.9 ± 0.3, +55.2 ± 0.4